Lowest calculated barriers found (gas phase, no zero-point energy; relative to separate molecules; products apart, ions in contact; closed-shell steps only; from a machine-learned potential)

reaction, barrier, reaction energy (eV)
C[Si@@]12CC[C@]1(CF)C2 -> C=C(CF)[Si]1(C)CC1 | 2.35 ± 0.02 | 0.04 ± 0.02
C#CC[C@@H]([SiH2]NC)[C@H](N)O -> C#CC/C=C\N.CN[SiH2]O | 1.17 ± 0.03 | -0.47 ± 0.03
C#CC[C@@H]([SiH2]NC)[C@H](N)O -> C#CCC(C=O)[SiH2]NC.N | 1.73 ± 0.03 | 0.43 ± 0.03
C#CC[C@@H]([SiH2]NC)[C@H](N)O -> C=C1C[C@H]([C@H](N)O)[Si@H]1NC | 2.15 ± 0.03 | -0.81 ± 0.03
C#CC[C@@H]([SiH2]NC)[C@H](N)O -> C#CCC(C=N)[SiH2]NC.O | 2.51 ± 0.03 | 0.61 ± 0.03
C#CC[C@@H]([SiH2]NC)[C@H](N)O -> C#CCC[SiH2]NC.NC=O | 3.18 ± 0.03 | 0.03 ± 0.03
BC=C=NC(C)C -> BCC#N.C=CC | 1.85 ± 0.02 | 0.52 ± 0.02
BC=C=NC(C)C -> BC(C#N)C(C)C | 2.78 ± 0.09 | -0.53 ± 0.02
BC=C=NC(C)C -> BC=C=N.C=CC | 2.83 ± 0.02 | 1.02 ± 0.02
BC=C=NC(C)C -> BCC(C)N=C=C | 3.05 ± 0.02 | 0.42 ± 0.02
BC=C=NC(C)C -> BCC1=NC1(C)C | 3.53 ± 0.02 | 0.96 ± 0.02
BC=C=NC(C)C -> B/C=C(C)\N=C\C | 3.87 ± 0.02 | -0.06 ± 0.02
C[BH2-]C(S)C#[O+] -> CBC(S)C=O | 0.33 ± 0.02 | -1.07 ± 0.02
C[BH2-]C(S)C#[O+] -> CC(=O)C1[BH2-][SH+]1 | 0.86 ± 0.02 | -1.33 ± 0.02
C[BH2-]C(S)C#[O+] -> CBCC(=O)S | 1.02 ± 0.02 | -1.64 ± 0.02
C[BH2-]C(S)C#[O+] -> BC(S)=C=O.C | 1.30 ± 0.02 | -0.44 ± 0.02
C=CC1=C([O-])OC(=O)C1OC -> C=C/C(=C/C(=O)OC)C(=O)[O-] | 0.93 ± 0.02 | -0.10 ± 0.02
C=CC1=C([O-])OC(=O)C1OC -> C=CC1=CC(=O)OC1=O.C[O-] | 1.48 ± 0.02 | 1.22 ± 0.02
C=CC1=C([O-])OC(=O)C1OC -> C=CC1(CO)C=C([O-])OC1=O | 3.32 ± 0.02 | -0.19 ± 0.02
C=CC1=C([O-])OC(=O)C1OC -> O=C1OC(=O)[C@@H]2OCC[CH-][C@@H]12 | 3.49 ± 0.02 | 1.58 ± 0.02
C#CP(N)CN.CP1C=NN1 -> C#CP(CN)NP(C)NN=C | 1.87 ± 0.03 | -1.36 ± 0.03
CSN(C)C(C)(S)Cl -> CSN(C)C(C)=S.Cl | 0.61 ± 0.02 | -0.01 ± 0.02
CSN(C)C(C)(S)Cl -> C=C(S)N(C)SC.Cl | 1.04 ± 0.02 | 0.71 ± 0.02
CSN(C)C(C)(S)Cl -> CS[NH+](C)C(C)([S-])Cl | 1.60 ± 0.02 | 1.04 ± 0.02
C[C@@]12CC=C[Si@@H](CO1)OC2 -> C[C@]12CC=C[Si@](C)(OC1)O2 | 2.65 ± 0.03 | -2.22 ± 0.03
C[C@@]12CC=C[Si@@H](CO1)OC2 -> CC1=CC=C[SiH](CO)OC1 | 2.76 ± 0.03 | 0.19 ± 0.03
C[C@@]12CC=C[Si@@H](CO1)OC2 -> C=C1CC=C[SiH](CO)OC1 | 2.76 ± 0.03 | 0.37 ± 0.03
C[C@@]12CC=C[Si@@H](CO1)OC2 -> C=CC[SiH]1COC(C)=CO1 | 3.02 ± 0.04 | 0.41 ± 0.03
C[C@@]12CC=C[Si@@H](CO1)OC2 -> C[C@@]12CO[Si@H]3C[C@@H](C1)[C@H]3O2 | 3.15 ± 0.09 | -0.22 ± 0.03
C[C@@]12CC=C[Si@@H](CO1)OC2 -> CC1=CO[SiH](CO)C=CC1 | 3.40 ± 0.03 | 0.24 ± 0.03
C[C@@]12CC=C[Si@@H](CO1)OC2 -> CC1(C=O)CC=C[SiH2]CO1 | 3.95 ± 0.03 | 1.54 ± 0.03
N#CO[C@@]1(F)C[C@H](Cl)O1 -> FC1=CC(Cl)O1.N=C=O | 1.78 ± 0.03 | 0.45 ± 0.03
N#CO[C@@]1(F)C[C@H](Cl)O1 -> O=C=N[C@@]1(F)C[C@H](Cl)O1 | 1.95 ± 0.03 | -1.06 ± 0.03
N#CO[C@@]1(F)C[C@H](Cl)O1 -> O=C=NC(Cl)CC(=O)F | 2.00 ± 0.03 | -2.01 ± 0.03
N#CO[C@@]1(F)C[C@H](Cl)O1 -> C=CCl.N#COC(=O)F | 2.30 ± 0.03 | 0.31 ± 0.03
N#CO[C@@]1(F)C[C@H](Cl)O1 -> Cl.N#COC1(F)C=CO1 | 2.82 ± 0.03 | 1.43 ± 0.03
N#CO[C@@]1(F)C[C@H](Cl)O1 -> C=C(F)OC#N.O=CCl | 2.91 ± 0.03 | 0.83 ± 0.03
N#CO[C@@]1(F)C[C@H](Cl)O1 -> F.N#COC1=CC(Cl)O1 | 3.13 ± 0.03 | 1.56 ± 0.03
N#CO[C@@]1(F)C[C@H](Cl)O1 -> N#COC(O)(F)/C=C/Cl | 4.19 ± 0.03 | -0.24 ± 0.03
CN1[C@@H](O)SOO[C@@]1(O)Br -> CN(C(=O)Br)C(O)SOO | 1.66 ± 0.03 | -0.41 ± 0.03
CN1[C@@H](O)SOO[C@@]1(O)Br -> CNC(O)[S+]=O.O=C([O-])Br | 1.73 ± 0.03 | -0.21 ± 0.04
C=C(Br)C(=O)S.NC1(F)CC1 -> C=C(Br)C(O)(S)NC1(F)CC1 | 1.76 ± 0.03 | -0.07 ± 0.03
C=C(Br)C(=O)S.NC1(F)CC1 -> N[C@@]1(F)C[C@H]1C/C(Br)=C(\O)S | 2.19 ± 0.04 | -0.39 ± 0.03
NC1(CBr)CCOC1 -> NC1(Br)CCCOC1 | 2.19 ± 0.02 | -0.35 ± 0.02
NC1(CBr)CCOC1 -> BrCC1=CCOC1.N | 3.07 ± 0.03 | 0.73 ± 0.02
NC1(CBr)CCOC1 -> BrCC1=COCC1.N | 3.14 ± 0.03 | 0.55 ± 0.02
NC1(CBr)CCOC1 -> C=CC(N)(CO)CBr | 3.64 ± 0.02 | 0.41 ± 0.03
NC1(CBr)CCOC1 -> CCOCC(=N)CBr | 4.24 ± 0.02 | 0.51 ± 0.02
NC1(CBr)CCOC1 -> COCCC(=N)CBr | 4.34 ± 0.02 | 0.58 ± 0.02
NC1(CBr)CCOC1 -> CBr.N=C1CCOC1 | 4.46 ± 0.02 | 0.86 ± 0.02